Lowest calculated barriers found (electronic energies, gas phase; products apart; machine-learned potential)

Reactions of C=C(C)CCN=[N+]=[N-]

| product | barrier (kcal/mol) | reaction energy (kcal/mol) | kind |
|---|---|---|---|
| C=C(C)CC=N.N#N | 42.0 ± 2.1 | -51.3 ± 0.6 | loss of nitrogen |
| CC12CCN=NN1C2 | 44.0 ± 0.6 | +18.4 ± 0.6 |  |
| C=CC(=C)C.[N-]=[N+]=N | 44.7 ± 0.6 | +15.1 ± 0.6 |  |
| C=C(C)C/C=N\N=N | 62.9 ± 0.6 | +12.2 ± 0.6 | [1,4] hydrogen shift |

---

Reactions of CC(CN)N=[N+]=[N-]

| product | barrier (kcal/mol) | reaction energy (kcal/mol) | kind |
|---|---|---|---|
| C/C=N/CN.N#N | 42.0 ± 2.1 | -46.6 ± 0.5 | loss of nitrogen |
| C/N=C/CN.N#N | 42.8 ± 2.1 | -44.2 ± 0.5 | loss of nitrogen |
| C/N=C\CN.N#N | 42.9 ± 2.1 | -39.2 ± 0.5 | loss of nitrogen |
| C/C=N\CN.N#N | 44.0 ± 2.1 | -44.8 ± 0.5 | loss of nitrogen |
| C/C=C/N.[N-]=[N+]=N | 46.4 ± 0.5 | +16.7 ± 0.5 |  |
| C=CCN.[N-]=[N+]=N | 46.8 ± 0.5 | +22.9 ± 0.5 |  |
| C/C(CN)=N\N=N | 60.0 ± 0.5 | +9.9 ± 0.5 | [1,4] hydrogen shift |
| C/C(CN)=N/N=N | 61.7 ± 0.5 | +10.8 ± 0.5 | [1,4] hydrogen shift |

---

Reactions of Cc1ccc(C(C)N=[N+]=[N-])cc1

| product | barrier (kcal/mol) | reaction energy (kcal/mol) | kind |
|---|---|---|---|
| CC(=N)c1ccc(C)cc1.N#N | 40.7 ± 2.2 | -55.7 ± 0.8 | loss of nitrogen |
| C/N=C/c1ccc(C)cc1.N#N | 40.8 ± 2.2 | -48.2 ± 0.8 | loss of nitrogen |
| CC1=C[C@H]2[C@@H](C=C1)[C@@]2(C)N=[N+]=[N-] | 82.2 ± 2.2 | +35.0 ± 0.8 |  |

---

Reactions of CC(C)CCN=[N+]=[N-]

| product | barrier (kcal/mol) | reaction energy (kcal/mol) | kind |
|---|---|---|---|
| CC(C)CC=N.N#N | 41.4 ± 2.1 | -52.0 ± 0.6 | loss of nitrogen |
| CC(C)C1CN1.N#N | 42.7 ± 2.1 | -36.5 ± 0.6 | loss of nitrogen |
| C=CC(C)C.[N-]=[N+]=N | 44.2 ± 0.6 | +18.5 ± 0.6 |  |
| CC(C)C/C=N/N=N | 58.5 ± 0.6 | +9.7 ± 0.6 | [1,4] hydrogen shift |
| CC(C)C/C=N\N=N | 62.2 ± 0.6 | +11.5 ± 0.6 | [1,4] hydrogen shift |

---

Reactions of CC(N=[N+]=[N-])C(N)=O

| product | barrier (kcal/mol) | reaction energy (kcal/mol) | kind |
|---|---|---|---|
| C/N=C/C(N)=O.N#N | 38.7 ± 2.1 | -46.8 ± 0.6 | loss of nitrogen |
| C/C=N\C(N)=O.N#N | 41.8 ± 2.1 | -52.1 ± 0.6 | loss of nitrogen |
| C/C=N/C(N)=O.N#N | 42.4 ± 2.1 | -54.9 ± 0.6 | loss of nitrogen |
| C=CC(N)=O.[N-]=[N+]=N | 44.4 ± 0.6 | +20.1 ± 0.6 |  |
| C/C(=N/N=N)C(N)=O | 61.0 ± 0.6 | +11.5 ± 0.6 | [1,4] hydrogen shift |

---

Reactions of [N-]=[N+]=NCCCCl

| product | barrier (kcal/mol) | reaction energy (kcal/mol) | kind |
|---|---|---|---|
| N#N.N=CCCCl | 42.8 ± 2.1 | -51.4 ± 0.5 | loss of nitrogen |
| C=NCCCl.N#N | 44.4 ± 2.1 | -43.3 ± 0.5 | loss of nitrogen |
| C=CCCl.[N-]=[N+]=N | 47.0 ± 0.5 | +20.3 ± 0.5 |  |
| N=N/N=C/CCCl | 60.2 ± 0.5 | +11.1 ± 0.5 | [1,4] hydrogen shift |
| C=CCN=[N+]=[N-].Cl | 63.6 ± 0.5 | +19.8 ± 0.5 | loss of hydrogen chloride |
| ClC1CCN=NN1 | 72.2 ± 0.5 | -1.2 ± 0.5 |  |
| C=N/N=N\CCCl | 80.3 ± 0.5 | +21.1 ± 0.5 | [1,4] shift of a group |